Lowest calculated barriers found (electronic energies, gas phase; products apart; closed-shell steps only; ±0.6 kcal/mol)

**C=CC1(C)O[NH+]1[BH2-]/C(=C/C)CN**
  BN/C(=C/C)CN.C=CC(C)=O   barrier 20.8 kcal/mol, ΔE = -58.5 kcal/mol
**CO[C@@H](C)[C@](C)(O)N=O**
  COC(C)N(O)C(C)=O   barrier 27.9 kcal/mol, ΔE = -24.1 kcal/mol
  C=C(N=O)C(C)OC.O   barrier 73.9 kcal/mol, ΔE = 17.0 kcal/mol
  CO/C(C)=C(/C)N=O.O   barrier 79.0 kcal/mol, ΔE = 10.0 kcal/mol
**N/C(Cl)=C1/O[C@@H](O)[C@H]1F**
  F.N=C(Cl)C1=CC(O)O1   barrier 35.8 kcal/mol, ΔE = 10.7 kcal/mol
  N/C(Cl)=C(/O)C(F)C=O   barrier 42.7 kcal/mol, ΔE = -12.6 kcal/mol
  N[C@H](Cl)C(=O)[C@H](F)C=O   barrier 44.8 kcal/mol, ΔE = -20.2 kcal/mol
  Cl.N=C=C1O[C@@H](O)[C@H]1F   barrier 51.4 kcal/mol, ΔE = 29.9 kcal/mol
  NC(Cl)=C=CF.O=CO   barrier 69.5 kcal/mol, ΔE = 9.1 kcal/mol
**C=C(C)C(CNC)ON**
  CNCC=C(C)C.N=O   barrier 46.7 kcal/mol, ΔE = 25.5 kcal/mol
  C=C(C)N.CNCC=O   barrier 70.0 kcal/mol, ΔE = -26.9 kcal/mol